Lowest calculated barriers found (electronic energies, gas phase; closed-shell steps only; from a machine-learned potential, ±3 kJ/mol)

reaction, barrier, reaction energy (kJ/mol)
O=C1NC(=O)[C@@H](C(F)F)[C@H]1F -> O=C1N=C(O)[C@@H](C(F)F)[C@H]1F | 232 | 64
O=C1NC(=O)[C@@H](C(F)F)[C@H]1F -> O=C=NC(=O)C(F)CC(F)F | 461 | 48
CO[C@@H]1C(=O)NC(=O)[C@@H]1N(C)C -> CO[C@@H]1C(=O)N=C(O)[C@@H]1N(C)C | 227 | 69
CO[C@@H]1C(=O)NC(=O)[C@@H]1N(C)C -> COCC(C(=O)N=C=O)N(C)C | 449 | 63